Calculated reaction energies (gas phase, electronic energies; products apart; closed-shell steps only; from a machine-learned potential)

Reactions of C#CC1C=NOC(=O)O1

| product | reaction energy (kcal/mol) | kind |
|---|---|---|
| C#C/C=C\N=O.O=C=O | 2.2 ± 2.1 | retro-[4+2] cycloaddition |
| O=C1OC=C=C/C=N\O1 | 12.3 ± 0.7 | [3,3] sigmatropic shift |

Reactions of NS(=O)(=O)CC=O

| product | reaction energy (kcal/mol) | kind |
|---|---|---|
| C=CO.N=S(=O)=O | 42.9 ± 0.5 |  |
| N=S(=O)(O)CC=O | 24.4 ± 0.5 | [1,3] hydrogen shift |
| NS(=O)(O)=CC=O | 30.4 ± 0.5 | [1,3] hydrogen shift |
| C=S(N)(=O)OC=O | 41.0 ± 0.5 | [1,3] shift of a group |
| NS(=O)(=O)/C=C/O | 5.9 ± 0.5 | [1,3] hydrogen shift |
| CC=O.N=S(=O)=O | 33.6 ± 0.5 | loss of acetaldehyde |